Dissociation, calculated barrier and reaction energy (gas phase, electronic energies; products in contact; closed-shell steps only)

(barrier, reaction energy; kJ/mol)
CO/C([O-])=C/C(F)OC>>CO/C=C/C(=O)OC.[F-]  43 ± 3  -2 ± 3
CNOOC(C)S>>CC([O-])S.C[NH+]=O  52 ± 9  14 ± 9
CNC(Br)PN>>CNC=[PH]=[NH2+].[Br-]  56 ± 2  22 ± 2
CS/C(C)=N/N(C)OO>>C/N=N/C(C)=[S+]\C.[O-]O  136 ± 9  94 ± 9
C[C@@](Cl)(N=O)[C@@H]1OCS1>>C/C(Cl)=N\[O-].C1=[S+]CO1  214 ± 3  168 ± 3
CO/N=C(\SN)C(C)O>>CO[N+]#CC(C)O.N[S-]  276 ± 9  263 ± 9